Easiest reactions found, calculated (electronic energies, gas phase; from a machine-learned potential)

reaction, barrier, reaction energy (kcal/mol)
N#CC1=CS1 -> N#CC#CS | 31.0 ± 2.1 | -19.7 ± 0.4
N#CC1=CS1 -> N#CC=C=S | 45.3 ± 2.0 | -33.2 ± 0.4